Computed reactions, easiest found (gas phase, no zero-point energy; relative to separate molecules; ±0.03 eV)

reaction, barrier, reaction energy (eV)
CS(=O)C1=CC(=O)OC1=O.N>>CS(=O)/C(=C/C(N)=O)C(=O)O  0.90  -0.59
CS(=O)C1=CC(=O)OC1=O.N>>CS(=O)C1=CC(N)(O)OC1=O  1.49  -0.24
CS(=O)C1=CC(=O)OC1=O.N>>CS(=O)C1=CC(=O)OC1(N)O  1.59  -0.27
CS(=O)C1=CC(=O)OC1=O.N>>CS(=[NH2+])(O)=C1C=C([O-])OC1=O  2.99  +1.24